Computed reactions, easiest found (gas phase, no zero-point energy; products apart; closed-shell steps only; machine-learned potential, ±4 kJ/mol)

From O=C(NOC(F)(F)F)NC(F)(F)F
- O/C(=N/OC(F)(F)F)NC(F)(F)F: ΔE = 32 kJ/mol; barrier 192 kJ/mol
- NOC(F)(F)F.O=C=NC(F)(F)F: ΔE = 78 kJ/mol; barrier 214 kJ/mol
- NC(F)(F)F.O=C=NOC(F)(F)F: ΔE = 120 kJ/mol; barrier 215 kJ/mol
- F.O=C(N=C(F)F)NOC(F)(F)F: ΔE = 111 kJ/mol; barrier 277 kJ/mol